Calculated reactions, lowest barriers found (gas phase, no zero-point energy; products apart; closed-shell steps only; machine-learned potential)

Reactions of CON[C@H](P)O[C@@H]1CN1S

| product | barrier (kJ/mol) | reaction energy (kJ/mol) | kind |
|---|---|---|---|
| CONC(P)OCCN=S | 206 ± 9 | 4 ± 9 |  |

Reactions of C=C(O)/C(=C/C)CON

| product | barrier (kJ/mol) | reaction energy (kJ/mol) | kind |
|---|---|---|---|
| C=C(O)C(=C)CC.N=O | 202 ± 3 | 98 ± 3 |  |
| CCC1(CON)CC1=O | 243 ± 3 | 64 ± 3 |  |